Computed barriers and reaction energies (electronic energies, gas phase; reactants and products apart; ±0.03 eV)

CC(C)(SF)[NH2:3].N[CH:1]=[C:2]=C1CC1>>CC(C)(SF)[NH:3][CH:1](N)[CH:2]=C1CC1
broken N3-H4; formed C1-N3, C2-H4
activation energy 1.80 eV, reaction energy -1.15 eV

C=CC[C@@:1]([C@@H](C)CN=C)([CH3:2])[Br:3]>>C=CC[C:1](C(C)CN=C)=[CH2:2].[BrH:3]
broken C1-Br3, C2-H4; formed Br3-H4
activation energy 1.96 eV, reaction energy 0.97 eV

C=C[CH2:1][C@:2](C)([C@@H](C)CN=C)[Br:3]>>C=C/[CH:1]=[C:2](\C)C(C)CN=C.[BrH:3]
broken C1-H4, C2-Br3; formed Br3-H4
activation energy 1.96 eV, reaction energy 0.74 eV

C=NC[C@H](C)[C@:3](Br)([CH2:2]C=[CH2:1])[CH3:4]>>C([CH3:1])=[CH2:2].C=NCC(C)[C:3](Br)=[CH2:4]
broken C2-C3, C4-H5; formed C1-H5
activation energy 2.74 eV, reaction energy 1.03 eV

C=C[CH2:1][C@@](C)(Br)[C@@H](C)C[N:2]=[CH2:3]>>C=C[C@H:1]1[C@@](C)(Br)[C@@H](C)C[NH:2][CH2:3]1
broken C1-H4; formed C1-C3, N2-H4
activation energy 3.84 eV, reaction energy -0.82 eV

C=CC[C@@:1](C)(Br)[C@H:2](CN=C)[CH3:3]>>C=CC[CH:1](C)Br.C=NC[CH:2]=[CH2:3]
broken C1-C2, C3-H4; formed C1-H4
activation energy 4.74 eV, reaction energy 1.13 eV